Isomers by computed energy, kcal/mol (gas phase, no zero-point energy; best shapes found; ±0.6 kcal/mol)

| isomer | energy |
|---|---|
| CC1CCN/C1=N/O | 0.0 |
| CC1CCN=C1NO | 4.3 |
| C[C@H]1[C@@H]2CN[C@]12NO | 48.8 |